Isomers by computed energy, kcal/mol (electronic energies, gas phase; best shapes found; ±0.6 kcal/mol)

BN(C)C(=C)CC=N < C=C1CC(=N)[BH2-][NH+]1C < BC(=N)C/C(C)=N\C
0.0, 8.3, 31.7

O=C1C=CC=C([S-])C1 < [O-]c1cccc(S)c1 < Oc1[c-]c(S)ccc1 < Oc1[c-]ccc(S)c1 < Oc1c[c-]cc(S)c1
0.0, 2.1, 35.1, 40.1, 49.9

CNC(=O)C=C(C)C < C/N=C(/O)C=C(C)C < COC(=N)C=C(C)C < CNC1=CC(C)CO1 < C/N=C1\OC1C(C)C < CNC(O)=C=C(C)C < C=[NH+]/C([O-])=C\C(C)C
0.0, 13.9, 17.4, 18.6, 40.0, 40.7, 44.4

C=C1CCC(C=S)C1 < C1=CSCC2(C1)CC2 < CC1(/C=C\C=S)CC1 < C=CCC1(C=S)CC1
0.0, 1.6, 18.4, 20.4